Lowest calculated barriers found (gas phase, no zero-point energy; products apart, ions in contact)

{"reactant": "C=CN(N)CCNS", "reactions_kcal_mol": [{"product": "CC1N(N)CCN1S", "barrier": 50.3, "reaction_energy": -9.9, "error": 0.6}, {"product": "C/C=N/N.C=CNS", "barrier": 56.2, "reaction_energy": 7.5, "error": 0.6}, {"product": "C=C/N=C\\CNS.N", "barrier": 71.4, "reaction_energy": -5.4, "error": 0.6, "type": "loss of ammonia"}, {"product": "C=C/[N+](N)=C/CN.[SH-]", "barrier": 73.2, "reaction_energy": 51.9, "error": 2.1}, {"product": "C=C=NCCNS.N", "barrier": 81.7, "reaction_energy": -1.8, "error": 0.6, "type": "loss of ammonia"}]}